Lowest calculated barriers found (electronic energies, gas phase; products apart; closed-shell steps only; machine-learned potential)

CCO[C@]1(N)CC[C@@H]1C
  CC1CCC1=N.CCO   barrier 230 ± 3 kJ/mol, energy change 65 ± 3 kJ/mol  (loss of ethanol)
  CC1CC=C1N.CCO   barrier 254 ± 3 kJ/mol, energy change 87 ± 3 kJ/mol  (loss of ethanol)
  CCCCC(C)C(N)=O   barrier 362 ± 9 kJ/mol, energy change -156 ± 3 kJ/mol